Lowest calculated barriers found (gas phase, electronic energies; products apart; closed-shell steps only)

C[C@H](CF)[C@@](C)(N)C=N
* C=C(C)C(C)(N)C=N.F, energy change 0.50 ± 0.03 eV, Ea = 2.75 ± 0.03 eV  (loss of hydrogen fluoride)
* C=C(C=N)C(C)CF.N, energy change 0.58 ± 0.03 eV, Ea = 3.42 ± 0.03 eV  (loss of ammonia)


C=C/C(C)=C(\C)CC(O)Br
* Br.C=C/C(C)=C(\C)CC=O, energy change 0.58 ± 0.03 eV, Ea = 1.31 ± 0.03 eV  (loss of hydrogen bromide)
* C=CC(C)C(=C)C.O=CBr, energy change 0.76 ± 0.03 eV, Ea = 1.82 ± 0.03 eV
* C/C=C(\C)[C@]1(C)C[C@@]1(O)Br, energy change 0.47 ± 0.03 eV, Ea = 3.86 ± 0.03 eV


N[C@H](S)[C@@H](Br)[C@H]1CN1
* [NH3+][C@H]([S-])[C@@H](Br)[C@H]1CN1, energy change 0.62 ± 0.02 eV, Ea = 1.34 ± 0.02 eV  ([1,3] hydrogen shift)
* N=C[C@@H](Br)[C@H]1CN1.S, energy change 0.75 ± 0.02 eV, Ea = 1.88 ± 0.02 eV  (loss of hydrogen sulfide)
* [NH3+][C@H](S)[C-](Br)[C@H]1CN1, energy change 2.30 ± 0.02 eV, Ea = 2.64 ± 0.02 eV  ([1,3] hydrogen shift)
* Br.NC(S)/C=C1\CN1, energy change 1.23 ± 0.02 eV, Ea = 2.93 ± 0.02 eV  (loss of hydrogen bromide)
* BrCC1CN1.NC=S, energy change 0.24 ± 0.02 eV, Ea = 3.21 ± 0.02 eV


C[SiH2]CSC(C)SCN
* C=N.C[SiH2]CSC(C)S, energy change 0.97 ± 0.03 eV, Ea = 2.10 ± 0.03 eV
* CN.C[SiH2]CSC(C)=S, energy change 0.52 ± 0.03 eV, Ea = 2.51 ± 0.03 eV  (loss of methylamine)
* C=CSC[SiH2]C.NCS, energy change 1.09 ± 0.03 eV, Ea = 3.04 ± 0.09 eV
* CC[SiH2]SC(C)SCN, energy change -0.50 ± 0.03 eV, Ea = 3.50 ± 0.03 eV